Easiest reactions found, calculated (gas phase, electronic energies; reactants and products apart; from a machine-learned potential)

# CCOC(C)=C=CCl

| product | barrier (kcal/mol) | reaction energy (kcal/mol) |
|---|---|---|
| C/C=[O+]/[C-](C)/C=C\Cl | 41.6 ± 0.6 | +26.3 ± 2.1 |
| C#CC(=C)OCC.Cl | 43.5 ± 0.6 | +19.1 ± 0.6 |
| C#CC(C)(Cl)OCC | 43.9 ± 0.6 | +2.7 ± 0.6 |
| C=C.CC(=O)/C=C/Cl | 47.4 ± 0.6 | -5.6 ± 0.6 |
| C=C.CC(=O)/C=C\Cl | 47.7 ± 0.6 | -3.5 ± 0.6 |
| CC#CCCl.CC=O | 51.8 ± 0.6 | +8.4 ± 0.6 |
| CC#CC(Cl)OCC | 70.0 ± 0.6 | +2.0 ± 0.6 |
| C=C.CC(O)=C=CCl | 72.3 ± 0.6 | +19.9 ± 0.6 |

---

# C=C([C@@H]1S[C@H]1N)P(C)C

| product | barrier (kcal/mol) | reaction energy (kcal/mol) |
|---|---|---|
| C=C(C(S)C=N)P(C)C | 28.2 ± 0.6 | +4.7 ± 0.6 |
| CP(C)C1=CC(N)SC1 | 53.3 ± 2.1 | -15.3 ± 0.6 |
| C=C(/C=C(\N)S)P(C)C | 53.7 ± 2.1 | -1.4 ± 0.6 |
| C=C(/C=C(/N)S)P(C)C | 56.9 ± 2.1 | +0.2 ± 0.6 |
| C=C(C(N)C=S)P(C)C | 58.3 ± 0.7 | +7.3 ± 0.6 |
| C/C(=C\C(N)=S)P(C)C | 58.7 ± 0.7 | -15.4 ± 0.6 |

---

# ClC1=NC=NPC1

| product | barrier (kcal/mol) | reaction energy (kcal/mol) |
|---|---|---|
| ClC1CP=NC=N1 | 26.0 ± 0.5 | +4.7 ± 0.5 |
| C=C(Cl)/N=C\N=P | 31.2 ± 0.5 | +30.9 ± 0.5 |
| ClC12CP1NC=N2 | 44.0 ± 0.5 | -4.5 ± 0.5 |
| ClC1=CPNC=N1 | 52.8 ± 0.5 | -3.5 ± 0.5 |

---

# N#CN=C=O.N=CNB=O

| product | barrier (kcal/mol) | reaction energy (kcal/mol) |
|---|---|---|
| N=C=NC(=O)N(B=O)C=N | 45.9 ± 0.7 | -13.0 ± 0.7 |
| N=CN=C=NC(=O)NB=O | 48.4 ± 0.7 | -9.4 ± 0.7 |